Hydrogen shift, calculated barrier (electronic energies, gas phase; closed-shell steps only)

(barrier; kcal/mol)
C[C@H]1C[C@@H]2CCO[C@H]1N2 → C[C@H]1[CH-][C@@H]2CCO[C@H]1[NH2+]2: 78 ± 1
O/N=C1/CCCPN1 → O[N-]C1=CCCP[NH2+]1: 84 ± 1
CN1CCC=CC1=O → C[NH+]1CC=CC=C1[O-]: 59 ± 1
C=C=C1NCCC1(C)C → C=C=C1[NH2+]C[CH-]C1(C)C: 82 ± 1
O/N=C1/CCCPN1 → O[N-]C1CCCP=[NH+]1: 64 ± 2
N[Si@H]1C(S)=NC(=C=S)[C@@H]1Br → N[Si@@H]1C(Br)=C(C#[S+])[N-][C@H]1S: 66 ± 1